Loss of water, calculated reaction energy and barrier (gas phase, electronic energies; products apart; closed-shell steps only)

reaction energy, barrier in kJ/mol
- CS[C@@H](C)C[C@H](C)O → C/C=C\C(C)SC.O: 56 ± 2, 299 ± 2
- C=C[C@@H](Cl)O[C@@H](C)O → C=COC(Cl)C=C.O: 95 ± 2, 301 ± 2
- NC1(O)NCC1=O → N=C1NCC1=O.O: 38 ± 2, 205 ± 2
- COC(C)CC(O)O → COC(C)/C=C\O.O: 80 ± 1, 317 ± 1
- C[C@@H](N)[C@H](S)[Si@H](C)N(C)O → C/N=[Si](\C)[C@@H](S)[C@@H](C)N.O: -38 ± 3, 300 ± 3
- C[C@@H]1C[C@@]2(O)CCN1C2 → CC1C=C2CCN1C2.O: 289 ± 3, 396 ± 3
- N=C(O)N(O)CF → N=C(O)/N=C/F.O: -106 ± 2, 297 ± 2
- CCC(NO)C(C)(C)F → CCC(=N)C(C)(C)F.O: -121 ± 3, 255 ± 3